Loss of acetic acid, calculated barrier and reaction energy (gas phase, no zero-point energy; products apart; closed-shell steps only; ±0.6 kcal/mol)

barrier, reaction energy in kcal/mol
COC1(OC(C)=O)CN1C>>CC(=O)O.COC1=CN1C  51  56
CC(O)(O)C(F)=C1CC1>>CC(=O)O.FC=C1CC1  74  0
CC(O)(O)NCN>>CC(=O)O.NCN  37  -1
CC(=O)O/C=C/O[Si](C)(C)C>>C#CO[Si](C)(C)C.CC(=O)O  68  29
C[C@H]1[C@H](C(C)(O)O)CC[C@@H]1C>>CC(=O)O.C[C@H]1CCC[C@@H]1C  82  0
C=C(OC(C)=O)C(C)NCC>>C#CC(C)NCC.CC(=O)O  58  27
C=C(O)O/C=C/C(C)F>>C#CC(C)F.CC(=O)O  50  3